Calculated reactions, lowest barriers found (gas phase, electronic energies; reactants and products apart; from a machine-learned potential)

product, barrier, reaction energy (kcal/mol)

Start: C#[N+][O-].CC/C=C/C=O
CCC(C#[N+][O-])/C=C\O	23.3 ± 0.7	-14.8 ± 0.6
CCC1C=COC=NO1	28.1 ± 0.6	-20.9 ± 0.6


Start: C=CC(=C)OC.NCO
CO/C(C)=C/CNCO	41.8 ± 0.6	-14.1 ± 0.6


Start: CC1CC1=O.S=C1CCC1S
CC1=C(O[C@@]2(S)CC[C@@H]2S)C1	37.9 ± 0.8	4.4 ± 0.8


Start: CB1C=C(O)CC1Br
CC1CC(O)=CB1Br	41.6 ± 0.6	-20.9 ± 0.6
C=C/C(O)=C\B(C)Br	43.3 ± 0.6	-3.5 ± 0.6
CB1CC=C(O)C1Br	47.3 ± 0.6	11.0 ± 0.6
CB(C=C=O)C(C)Br	82.7 ± 0.6	3.7 ± 0.6


Start: C=CC(=C)OC.CC(=O)/C=C\C=O
C=C(OC)[C@@H]1COC(C)=C[C@H]1C=O	23.5 ± 0.5	-27.3 ± 0.5
C=C=C(CC(CC=O)C(C)=O)OC	36.2 ± 0.5	-8.4 ± 0.5


Start: OC1C2=[N+]3CC1CC[BH-]23
B1CC[C@@H]2CN1[C@@H]1O[C@H]21	35.9 ± 0.7	-17.1 ± 0.6
OC1=CN2BCCC1C2	40.5 ± 0.6	-28.2 ± 0.7
O[C@@H]1[C@H]2CCB3[C@@H]1N3C2	60.2 ± 0.7	-20.1 ± 0.6
C1CC2C[NH+]3[BH-]1C31OC21	63.3 ± 0.7	10.3 ± 0.6
O=CC1=[N+]2CCCC[BH-]12	89.0 ± 0.7	-3.8 ± 0.6


Start: CCO.C[Si](C)(C)/C=C/C=O
CCOC(CC=O)[Si](C)(C)C	44.1 ± 0.8	-9.5 ± 0.8
C[Si](C)(C)C(CC=O)CCO	81.3 ± 0.8	-21.0 ± 0.8


Start: C=CN(C)C.CC#CCN
C=C=C(CN)C(C)N(C)C	39.4 ± 0.7	-18.6 ± 0.7
C[NH+](C)[CH-]CCC#CCN	72.2 ± 0.7	40.4 ± 0.7


Start: CC(F)C=C=N.O=C1CC2ON12
C[C@@H](F)[C@H](C#N)[C@@]1(O)C[C@H]2ON21	16.7 ± 0.8	-41.2 ± 0.8


Start: C=C/C=C\OC.NCC(F)F
C=CCC(NCC(F)F)OC	53.4 ± 0.8	-15.9 ± 0.8
COC/C=C\CC(F)(F)CN	64.8 ± 2.2	-19.7 ± 0.8
COC/C=C/CNCC(F)F	70.2 ± 0.8	-9.5 ± 0.8


Start: C=[N+]=[N-].O=C/C=C\CCO
O=C[C@@H]1N=NC[C@@H]1CCO	13.8 ± 0.7	-31.0 ± 0.7
O=C[C@@H]1CN=N[C@@H]1CCO	14.4 ± 0.7	-34.7 ± 0.7
OCC/C=C\C1N=NCO1	21.0 ± 0.7	-22.1 ± 0.7


Start: [BH3-][NH+]1CC1OC
BNCCOC	40.5 ± 0.5	-43.3 ± 0.4
[BH3-]/[NH+]=C/COC	54.1 ± 0.5	-13.5 ± 0.4
BNC(C)OC	55.0 ± 0.5	-50.2 ± 0.4
CO.[BH3-][N+]1=CC1	60.3 ± 0.5	37.2 ± 0.4
[BH3-][NH+](C)CC=O	60.5 ± 0.4	-25.0 ± 0.4
[BH3-][NH+](C)/C=[O+]\[CH2-]	77.6 ± 0.4	48.7 ± 0.4